Computed reactant, transition state and product (gas phase, electronic energies; ±3 kJ/mol)

CCC(F)(C#N)/C=C\Br → C=C.N#C/C(F)=C\CBr (loss of ethylene)

16
reactant, positions in Å
C -1.7 -0.5 0.3
C -0.7 -0.7 -0.9
C 0.5 0.1 -0.9
F 1.2 -0.1 -2.1
C 0.2 1.6 -0.9
N -0.1 2.7 -1.0
C 1.5 -0.3 0.2
C 1.6 0.2 1.5
Br 0.7 1.6 2.3
H -2.0 0.6 0.4
H -2.5 -1.1 0.2
H -1.2 -0.7 1.2
H -1.3 -0.5 -1.8
H -0.4 -1.7 -0.9
H 2.1 -1.1 -0.1
H 2.4 -0.2 2.1

16
transition state, 259 kJ/mol above the reactant
C -1.5 -0.7 0.5
C -1.1 -0.5 -0.8
C 0.9 0.3 -1.0
F 1.3 -0.3 -2.2
C 0.6 1.7 -1.2
N 0.3 2.8 -1.5
C 1.4 -0.2 0.1
C 0.9 0.0 1.4
Br 0.4 1.8 2.0
H -2.1 -0.0 1.0
H -1.6 -1.8 0.8
H -0.3 -0.5 1.2
H -1.5 0.4 -1.3
H -0.9 -1.3 -1.5
H 2.0 -1.2 0.0
H 1.4 -0.5 2.3

16
product, 88 kJ/mol relative to the reactant
C -2.6 -0.1 1.1
C -2.5 0.4 -0.1
C 2.1 -0.2 -1.4
F 3.2 -0.2 -2.3
C 0.9 0.0 -2.1
N -0.2 0.2 -2.6
C 2.3 -0.3 -0.1
C 1.2 -0.2 0.9
Br 1.3 1.4 2.0
H -2.5 0.6 2.0
H -2.8 -1.1 1.3
H 0.2 -0.2 0.4
H -2.3 1.4 -0.3
H -2.5 -0.3 -1.0
H 3.3 -0.4 0.3
H 1.2 -1.1 1.5

Bond lengths, start to saddle to product (Å; atoms in order): C1-H12 1.09, 1.38, 2.89; C2-C3 1.53, 2.18, 4.80; C8-H12 2.95, 1.36, 1.08